Calculated reaction path (gas phase, no zero-point energy; ±0.6 kcal/mol)

C=CC(SC#N)C1CC1 → S=C=NC/C=C/C1CC1 ([3,3] sigmatropic shift)

18
reactant, positions in Å
C 1.086 2.184 -0.297
C 0.005 1.494 0.064
C -0.242 0.089 -0.361
S -1.646 0.008 -1.567
C -1.018 1.018 -2.765
N -0.584 1.706 -3.596
C -0.639 -0.816 0.772
C 0.454 -1.527 1.519
C -0.470 -2.300 0.620
H 1.234 3.204 0.024
H 1.846 1.745 -0.931
H -0.762 1.949 0.680
H 0.630 -0.317 -0.877
H -1.485 -0.472 1.353
H 0.342 -1.639 2.586
H 1.466 -1.365 1.180
H -1.207 -2.942 1.077
H -0.076 -2.656 -0.321

18
transition state, 23 kcal/mol above the reactant
C 0.727 2.192 -1.071
C 0.064 1.469 -0.090
C 0.154 0.090 -0.037
S -1.370 -0.458 -2.087
C -0.898 0.970 -2.660
N -0.425 2.047 -2.829
C -0.478 -0.721 1.006
C 0.425 -1.646 1.805
C -0.554 -2.212 0.831
H 0.672 3.269 -1.087
H 1.553 1.744 -1.600
H -0.672 1.966 0.528
H 0.936 -0.391 -0.613
H -1.285 -0.245 1.545
H 0.218 -1.735 2.860
H 1.471 -1.657 1.539
H -1.431 -2.707 1.217
H -0.172 -2.610 -0.098

18
product, -4 kcal/mol relative to the reactant
C 0.205 1.754 -1.688
C -0.277 1.135 -0.415
C 0.301 0.064 0.133
S -2.578 -0.015 -4.027
C -1.541 0.895 -3.259
N -0.781 1.651 -2.740
C -0.128 -0.571 1.387
C 0.916 -1.203 2.274
C -0.033 -2.072 1.512
H 0.422 2.812 -1.554
H 1.118 1.264 -2.027
H -1.140 1.592 0.055
H 1.157 -0.385 -0.364
H -0.964 -0.099 1.884
H 0.787 -1.115 3.341
H 1.941 -1.156 1.933
H -0.817 -2.574 2.057
H 0.347 -2.614 0.658

Bond lengths, start to saddle to product (Å; atoms in order): C3-S4 1.85, 2.61, 5.06; C1-N6 3.73, 2.11, 1.45